Loss of ketene: 12 computed examples (electronic energies, gas phase; products apart; closed-shell steps only; ±0.6 kcal/mol)

barrier, reaction energy in kcal/mol
CC(=O)CC(=N)O | C=C(N)O.C=C=O | 69.2 | 39.7
CC(=O)OC(C)(C)C(C)S | C=C=O.CC(S)C(C)(C)O | 75.8 | 37.6
CC(=O)OCC(=N)O | C=C=O.N=C(O)CO | 76.4 | 39.3
C#COC(C)C=N | C=C=O.C=CC=N | 29.8 | -18.7
C=C(O)C1(OC)CC1=O | C=C=O.COC1=C(O)C1 | 54.5 | 40.9
C=C(O)C(C)(C)N(C)C | C=C=O.CC(C)N(C)C | 97.2 | 20.1
C=C(O)C(F)C(=C)F | C/C(F)=C/F.C=C=O | 46.3 | 16.3
C[Si](C)(N)C=C=O | C=C=O.C=[Si](C)N | 77.2 | 62.6
C#COC(C)C=N | C=C=O.CC=C=N | 44.4 | -11.5
C=C(O)C(F)C(=C)F | C/C(F)=C\F.C=C=O | 46.9 | 16.4
CCCC(Cl)CC(C)=O | C=C=O.CCCC(C)Cl | 93.8 | 27.1
C[BH2-]N/C=[NH+]\C(C)=O | C=C=O.C[BH2-][NH2+]C=N | 56.2 | 40.5